Lowest calculated barriers found (gas phase, no zero-point energy; reactants and products apart; closed-shell steps only; machine-learned potential, ±0.7 kcal/mol)

Reactions of COC(=O)CC#N.P

| product | barrier (kcal/mol) | reaction energy (kcal/mol) | kind |
|---|---|---|---|
| COC(=O)CC(=N)P | 54.3 | -7.9 | addition |
| CO.N#CCC(=O)P | 62.7 | 14.8 |  |
| COC(CC#N)OP | 69.0 | -3.4 | addition |
| COP.N#CCC=O | 70.2 | 11.2 |  |

Reactions of CC(=O)OCC#N.P

| product | barrier (kcal/mol) | reaction energy (kcal/mol) | kind |
|---|---|---|---|
| CC(=O)OCC(=N)P | 52.2 | -9.2 | addition |
| CC(O)(P)OCC#N | 62.9 | 5.2 | addition |
| CC(=O)P.N#CCO | 65.2 | 12.9 |  |
| CC(OP)OCC#N | 67.3 | -3.2 | addition |
| CC=O.N#CCOP | 71.3 | 12.9 |  |

Reactions of N#CCc1ccncc1.P

| product | barrier (kcal/mol) | reaction energy (kcal/mol) | kind |
|---|---|---|---|
| N=C(P)Cc1ccncc1 | 54.0 | -6.6 | addition |
| N#CCC1=CC=NC(P)C1 | 86.3 | 6.4 | addition |

Reactions of N#CCCCO.P

| product | barrier (kcal/mol) | reaction energy (kcal/mol) | kind |
|---|---|---|---|
| N=C(P)CCCO | 55.1 | -5.0 | addition |
| N#CCCCOP.[H][H] | 71.6 | 6.0 |  |

Reactions of N#CCBr.O=P(O)(O)O

| product | barrier (kcal/mol) | reaction energy (kcal/mol) | kind |
|---|---|---|---|
| N=C(CBr)OP(=O)(O)O | 45.8 | -10.2 | addition |
| OP(O)(O)(O)N=C=CBr | 53.4 | 36.4 | addition |
| Br.N#CCOP(=O)(O)O | 55.0 | 7.7 |  |
| O=P(O)(O)/N=C(\O)CBr | 64.7 | -9.6 |  |

Reactions of C#CCC#N.c1ccncc1

| product | barrier (kcal/mol) | reaction energy (kcal/mol) | kind |
|---|---|---|---|
| N#CCC1=C[C@H]2C=C[C@@H]1N=C2 | 31.7 | -17.3 | [4+2] cycloaddition |
| N#CCC1=C[C@H]2C=C[C@@H]1C=N2 | 32.8 | -16.7 | [4+2] cycloaddition |
| N#CCC1=CC2C=CN1C=C2 | 45.1 | 4.7 | [4+2] cycloaddition |
| N#CC=C=CC1CC=CC=N1 | 46.6 | 3.3 | addition |
| C#CC=C=NC1C=CC=NC1 | 58.2 | 34.8 | addition |
| C#CCC(=N)C1C=C=CN=C1 | 102.0 | 67.7 | addition |

Reactions of N#CCCO.c1ccncc1

| product | barrier (kcal/mol) | reaction energy (kcal/mol) | kind |
|---|---|---|---|
| OCCC1=N[C@H]2C=C[C@@H]1C=N2 | 44.1 | 14.5 | [4+2] cycloaddition |
| OCC=C=NC1C=CC=NC1 | 66.5 | 41.5 | addition |
| N#C[C@H](CO)[C@@H]1C=CCN=C1 | 74.1 | 11.6 | addition |

Reactions of CC(=O)CCC#N.c1ccncc1

| product | barrier (kcal/mol) | reaction energy (kcal/mol) | kind |
|---|---|---|---|
| CC(=O)CCC1=N[C@H]2C=C[C@@H]1N=C2 | 41.4 | 15.7 | [4+2] cycloaddition |
| CC(=O)CC=C=NC1C=CC=NC1 | 66.5 | 42.2 | addition |